[1,3] hydrogen shift, calculated (gas phase, electronic energies; closed-shell steps only)

barrier, reaction energy in kcal/mol
C=C(CC[O-])OC(C)=O | C=C([CH-]CO)OC(C)=O | 27.8 ± 0.4 | -0.4 ± 0.4
C#CC(=C)CC[O-] | C#CC(=C)[CH-]CO | 29.6 ± 0.3 | 0.9 ± 0.3
C=C(CC[O-])c1ccc(F)cc1 | [CH2-]/C(=C/CO)c1ccc(F)cc1 | 29.6 ± 0.9 | 4.9 ± 0.8
C=C(CC[O-])C(=O)OC | C=C([CH-]CO)C(=O)OC | 29.9 ± 0.4 | 0.9 ± 0.4
NC(N)C1(S)NCNN1 | NC(N)C1([S-])NCN[NH2+]1 | 32.0 ± 0.6 | 9.6 ± 0.6
C#CC([O-])CC=C | C#CC(O)[CH-]C=C | 32.1 ± 0.3 | 8.4 ± 0.3
C=C(F)CC([O-])C(C)=O | C=C(F)[CH-]C(O)C(C)=O | 32.9 ± 0.7 | 7.0 ± 0.6
C=C(Br)CC([O-])CC#N | C=C(Br)[CH-]C(O)CC#N | 35.3 ± 0.6 | 6.9 ± 0.6
C=CN1OC[C@@H]2C(=C1O)[C@H]2O | C=CN1OC[C@H]2[C@H](O)[C@H]2C1=O | 35.9 ± 0.8 | -40.9 ± 0.8
C=C(CC([O-])N(C)C)SC | C=C([CH-]C(O)N(C)C)SC | 36.6 ± 0.7 | 11.0 ± 0.7
C=C(CC([O-])C=O)c1ccc(N)cc1 | C=C(CC(O)[C-]=O)c1ccc(N)cc1 | 37.4 ± 1.0 | 20.5 ± 1.0
CC(N)([O-])C(F)F | CC(N)(O)[C-](F)F | 39.0 ± 0.5 | 24.1 ± 0.5
C=C(CO)CC[O-] | C=C([CH-]CO)CO | 39.3 ± 0.3 | 18.1 ± 0.3
C=CCC([O-])C(C)C | C=CCC(O)[C-](C)C | 43.5 ± 0.4 | 28.8 ± 0.4
C=C(C#N)CC([O-])C(C)C | C=C(C#N)CC(O)[C-](C)C | 46.8 ± 0.7 | 31.2 ± 0.7
C=NCC(C)(ON)C(N)=O | C=NCC(C)(ON)C(=N)O | 47.3 ± 0.7 | 13.4 ± 0.7
C#CCCCC(Cl)C(N)=O | C#CCCCC(Cl)C(=N)O | 49.5 ± 0.7 | 12.3 ± 0.7
C=C(N)N(O)C1=CCC1 | C=C([NH-])[NH+](O)C1=CCC1 | 51.0 ± 0.6 | 32.1 ± 0.6
C=C(CC#N)NCC | CC/N=C(/C)CC#N | 64.7 ± 0.6 | -0.5 ± 0.6
CN[C@@H](O)[C@@H]1C[C@H]1Br | C[NH2+][C@@H](O)[C-]1C[C@H]1Br | 65.5 ± 0.6 | 57.8 ± 0.6
CC1=C[C@@H](C=O)S[C@H]1F | CC1=C/C(=C\O)SC1F | 66.3 ± 0.7 | 4.6 ± 0.6
CS(=O)(=O)C(Cl)CCc1ccc(N)cc1 | CS(=O)(O)=C(Cl)CCc1ccc(N)cc1 | 67.8 ± 1.1 | 50.4 ± 1.1
C/C=C(\N)C(C)Cl | CCC(=N)C(C)Cl | 70.3 ± 0.5 | -0.5 ± 0.5
CC(=O)C(Cl)CCB(O)O | C=C(O)C(Cl)CCB(O)O | 71.0 ± 0.7 | 11.5 ± 0.7
N#CC(Cl)CCc1ccc(N)cc1 | N#CC(Cl)CCC1=CCC(=N)C=C1 | 82.8 ± 0.9 | 28.8 ± 0.9